Loss of ammonia: 12 computed examples (gas phase, electronic energies; products apart; closed-shell steps only; from a machine-learned potential, ±0.6 kcal/mol)

(barrier, reaction energy; kcal/mol)
- CC#C[C@H](OC)[C@@H](N)O → CC#CC(C=O)OC.N: 42, 16
- N[C@@H](Cl)[C@H](N)O → N.NC(Cl)C=O: 46, 17
- CC[C@](N)(O)C[C@@H](Br)C(N)N → CC[C@](N)(O)C[C@@H](Br)C=N.N: 57, 16
- CCC(NN)C(C)=O → CCC(=N)C(C)=O.N: 62, -13
- C=C1CC[C@H](C)[C@@H]1NN → C=C1CCC(C)C1=N.N: 68, -19
- C=C(C)N[C@H](C)[C@@H](C)N(C)N → C=N[C@H](C)[C@@H](C)NC(=C)C.N: 68, -11
- CC/C(C)=C(/C)C(C)(N)SN → C=C(SN)/C(C)=C(/C)CC.N: 71, 11
- CC(O)(Br)CNN → CC(O)(Br)C=N.N: 73, -11
- CC(CN)CCP → C=C(C)CCP.N: 75, 12
- C=NC(N)C(C)C → C=NC=C(C)C.N: 78, 13
- CC[C@H](P)[C@@](C)(N)F → C=C(F)C(P)CC.N: 80, 25
- C=C(F)C(C)(O)OC(C)(C)N → C=C(C)OC(C)(O)C(=C)F.N: 84, 20